Computed activation energies (gas phase, electronic energies; relative to the pair in contact)

From ClCC1=CC1.[OH3+]
* C=C(C[OH2+])CCl, barrier 6.1 ± 0.5 kcal/mol

From COC(=O)C1=CC1.[CH2-]C#N
* COC([O-])(CC#N)C1=CC1, barrier 0.6 ± 0.7 kcal/mol  (addition)
* COC([O-])=C=CCCC#N, barrier 20.6 ± 0.7 kcal/mol

From C1=CC1.[Cl-]
* [CH2-]/C=C/Cl, barrier 36.8 ± 0.3 kcal/mol

From C=C[O-].ClCC1=CC1
* C=CO.Cl[CH-]C1=CC1, barrier 8.4 ± 0.6 kcal/mol  (hydrogen transfer between molecules)
* C=COC1CC1=C.[Cl-], barrier 10.0 ± 0.6 kcal/mol
* C=COC1(CCl)[CH-]C1, barrier 17.1 ± 0.6 kcal/mol  (addition)
* [CH-]=C(CCl)COC=C, barrier 30.1 ± 0.6 kcal/mol
* C=CO/C=C(/[CH2-])CCl, barrier 31.1 ± 0.6 kcal/mol
* C=COC/C=[C-]/CCl, barrier 31.9 ± 0.6 kcal/mol
* C=C=CCOC=C.[Cl-], barrier 36.7 ± 0.6 kcal/mol

From C#CCC1=CC1.C=C[O-]
* CC=O.[CH-]=C=CC1=CC1, barrier 14.2 ± 0.4 kcal/mol  (hydrogen transfer between molecules)
* C#CCC1(OC=C)[CH-]C1, barrier 19.0 ± 0.4 kcal/mol  (addition)
* C=CO/C=[C-]\CC1=CC1, barrier 21.5 ± 0.4 kcal/mol  (addition)
* C#CCC(=[CH-])COC=C, barrier 32.9 ± 0.4 kcal/mol
* C#CC/C([CH2-])=C\OC=C, barrier 34.1 ± 0.4 kcal/mol
* C=COCC1=CC1.[C-]#C, barrier 55.4 ± 0.4 kcal/mol  (substitution at carbon)

From C=[NH2+].CCC1=CC1
* C=C(CC)C1C[NH2+]1, barrier 1.3 ± 0.5 kcal/mol
* CCC1(C=[NH2+])CC1, barrier 11.5 ± 0.5 kcal/mol  (addition)
* CC(C[NH3+])C1=CC1, barrier 54.4 ± 0.5 kcal/mol  (addition)